Calculated reactions, lowest barriers found (gas phase, no zero-point energy; relative to separate molecules; products apart, ions in contact; closed-shell steps only; ±3 kJ/mol)

product, barrier, reaction energy (kJ/mol)

**C#CN(N)C(C)C=C**
C[C@H]1[C@@H]2C[C@@H]2[C]N1N	116	-38
C/C=C/CC=C=NN	118	-82
C[C@H]1[C@H]2C[C@H]2[C]N1N	135	-33
C=C=NN.C=CC=C	193	+12
C#CN=N.C/C=C/C	201	+92
C=C1C[C]N(N)C1C	240	-57
C=C=CC.C=C=NN	247	+65

**CCC1(C)[BH2-][OH+]CC1**
CCOBC(C)CC	335	-141
CCC1(CC)[BH2-][OH+]C1	498	+43

**C/C=C(\C#N)SN(C)C**
C=NC.CCC(=S)C#N	169	+59
C=CC(=C=N)SN(C)C	280	+100
CC1CN(C)SC1=C=N	432	+47
CN(C)SC1=CCC1=N	444	+107

**CSC(C)/C(C)=N/F**
C/C=C(/C)NF.C=S	209	+177
CSC(C)/N=C(\C)F	259	-149
CS/C(C)=C(/C)NF	270	+57

**N=C1OC1(O)P.OC1CNCO1**
N=C([O-])C(O)(P)[NH+]1COC(O)C1	3	-134

**COC(N)([O-])OCCF**
COC(=N)[O-].OCCF	26	-74
CO.N=C([O-])OCCF	46	-66
COC1([O-])NCCO1.F	246	-56

**C/C=C1\CPSC(C)=N1**
C/C=N/C(=C/C)CP=S	213	+59
CC1=NC2(CC2)CPS1	290	+38

**CC(F)C#N.CCC(S)SN**
CC[C@H](SN)SC(=N)[C@H](C)F	197	-46
CC[C@H](S)SNC(=N)[C@@H](C)F	228	-75
C[C@@H](C(=N)[C@H](C)F)[C@H](S)SN	374	-47

**C/N=C\C=C(\C=O)NN**
CN/C=C\C(C=O)=N\N	139	-30
C=N/C=C\C(C=O)NN	198	+30
C/N=C\C/C(=C\[O-])[NH+]=N	317	+42

**CSC(C)/C=N\CCN**
C=N.C=NCC(C)SC	221	+98

**NC(=O)C(Cl)CSCCl**
N=C(O)C(Cl)CSCCl	206	+59
Cl.NC(=O)/C=C/SCCl	244	+69
N/C(O)=C(\Cl)CSCCl	268	+93
C=C(Cl)C(N)=O.SCCl	291	+101
NC(=O)CC(Cl)SCCl	292	+5
C=S.NC(=O)C(Cl)CCl	383	+110

**OCCN(CO)SS**
OCC[NH+](CO)S[S-]	120	+51
C=O.OCCNSS	217	+84
C=NCCO.OSS	315	+100
C=O.CN(CO)SS	430	+91